Calculated reaction path (gas phase, electronic energies; from a machine-learned potential, ±0.03 eV)

C=N/N=C/B(C)CC → C#N.C=NB(C)CC (loss of hydrogen cyanide)

Reactant (Å):
C 2.93 2.93 0.78
N 2.20 2.43 -0.14
N 1.55 1.26 0.31
C 0.60 0.91 -0.48
B -0.28 -0.35 -0.13
C 0.06 -1.24 1.11
C -1.49 -0.65 -1.08
C -2.45 -1.76 -0.68
H 3.48 3.83 0.56
H 3.00 2.47 1.76
H 0.42 1.52 -1.37
H 0.06 -2.30 0.84
H -0.75 -1.13 1.84
H 1.00 -0.98 1.60
H -1.05 -0.87 -2.07
H -2.03 0.29 -1.25
H -2.92 -1.54 0.29
H -1.94 -2.71 -0.58
H -3.26 -1.88 -1.40

Transition state (Å), 1.47 eV above it:
C 1.33 2.66 1.01
N 1.31 1.59 0.35
N -0.09 0.72 0.75
C -1.05 1.03 1.49
B 0.20 -0.49 -0.07
C 1.11 -1.59 0.54
C -0.46 -0.56 -1.49
C -1.88 -1.15 -1.32
H 2.16 3.35 0.88
H 0.53 2.93 1.72
H -0.99 2.02 1.98
H 0.81 -2.59 0.21
H 1.17 -1.56 1.62
H 2.11 -1.42 0.14
H 0.12 -1.20 -2.16
H -0.54 0.43 -1.94
H -2.48 -0.54 -0.65
H -1.84 -2.16 -0.90
H -2.38 -1.22 -2.28

Product (Å), at -1.30 eV:
C 1.41 2.32 0.43
N 1.36 1.15 -0.00
N -1.73 1.03 1.32
C -2.23 1.17 2.35
B 0.79 -0.08 -0.26
C 1.01 -1.27 0.77
C 0.04 -0.30 -1.64
C -1.10 -1.32 -1.58
H 2.29 2.94 0.28
H 0.56 2.77 0.96
H -2.69 1.30 3.30
H 0.04 -1.63 1.12
H 1.60 -0.98 1.63
H 1.50 -2.11 0.28
H 0.79 -0.63 -2.36
H -0.33 0.66 -2.01
H -1.86 -1.01 -0.87
H -0.73 -2.30 -1.27
H -1.57 -1.45 -2.55

Changing bonds at start, saddle and product (Å; atoms numbered as listed): N2–N3 1.41, 1.70, 3.36; C4–B5 1.58, 2.51, 4.18; N2–B5 3.73, 2.40, 1.38


CP(C)CC(=N)OCC=O → CP(C)CC(N)=O.[C]1CO1

Reactant (Å):
C 1.13 -0.02 2.28
O 0.62 -0.83 1.22
C 1.07 -0.50 -0.01
N 1.84 0.51 -0.15
C 0.52 -1.40 -1.06
C 0.59 1.39 2.24
O 0.96 2.24 3.01
P -1.12 -0.91 -1.80
C -2.15 -0.71 -0.30
C -0.80 0.85 -2.19
H 2.21 0.01 2.26
H 0.78 -0.50 3.20
H 2.09 0.63 -1.12
H 0.39 -2.41 -0.65
H 1.22 -1.47 -1.89
H -0.19 1.59 1.48
H -3.14 -0.37 -0.62
H -2.28 -1.67 0.20
H -1.74 0.00 0.41
H -0.10 0.92 -3.02
H -1.74 1.29 -2.52
H -0.42 1.42 -1.35

Transition state (Å), 2.94 eV above it:
C 0.84 0.35 2.88
O 0.56 -0.83 1.32
C 0.83 -0.36 0.20
N 1.16 0.91 0.01
C 0.74 -1.26 -1.00
C 1.16 1.85 2.67
O 1.21 1.93 3.91
P -0.87 -1.20 -1.95
C -2.08 -0.98 -0.59
C -0.83 0.52 -2.60
H 1.67 -0.26 3.23
H -0.13 0.12 3.29
H 1.39 1.22 -0.92
H 0.86 -2.28 -0.66
H 1.53 -1.04 -1.71
H 1.22 1.58 0.79
H -3.06 -0.84 -1.04
H -2.10 -1.87 0.03
H -1.86 -0.11 0.04
H 0.02 0.64 -3.27
H -1.73 0.68 -3.19
H -0.79 1.28 -1.82

Product (Å), at 2.36 eV:
C 0.85 1.40 3.18
O 0.32 -0.53 1.08
C 0.85 -0.36 -0.01
N 1.55 0.77 -0.30
C 0.75 -1.36 -1.13
C 1.57 2.47 2.44
O 1.42 2.68 3.70
P -0.89 -1.37 -2.02
C -2.03 -1.73 -0.63
C -1.20 0.44 -2.19
H 1.39 0.52 3.50
H -0.22 1.38 3.17
H 2.00 0.89 -1.19
H 0.87 -2.36 -0.71
H 1.52 -1.21 -1.88
H 1.64 1.50 0.40
H -3.05 -1.64 -1.00
H -1.88 -2.76 -0.30
H -1.88 -1.07 0.22
H -0.47 0.88 -2.86
H -2.18 0.57 -2.63
H -1.17 0.96 -1.23

Changing bonds at start, saddle and product (Å; atoms numbered as listed): C1–O2 1.42, 1.98, 2.91; C6–H16 1.10, 1.90, 2.27; C1–O7 2.38, 1.92, 1.49; N4–H16 2.81, 1.03, 1.01